Computed reactions and barriers (electronic energies, gas phase; machine-learned potential, ±0.5 kcal/mol)

F/C(C#[N:2])=C/N=[CH2:1] → FC1=C=[N:2][CH2:1]N=C1 (ring closure (ring of 6)): formed C1-N2; barrier 47.5 kcal/mol, ΔE = 43.0 kcal/mol

N#C/C(F)=C\[N:2]=[CH2:1] → N#C/C(F)=C\[NH:2][CH:1] ([1,2] hydrogen shift): broken C1-H3; formed N2-H3; barrier 88.9 kcal/mol, ΔE = 38.5 kcal/mol